Isomers, calculated energies in kcal/mol (gas phase, electronic energies; best shapes found)

C[C@H](SO)[C@H]1CSC=CC1=O  0.0
C[C@@H]1SO[C@]2(O)C=CSC[C@H]12  1.7 ± 0.8
CC1CCS/C=C\C(=O)OS1  7.9 ± 0.8
C[C@@H]1SO[C@]23O[C@H]2CSC[C@H]13  18.0 ± 0.8
C=C[C@H]1CSC=C[C@@]1(O)OS  21.3 ± 0.8

C=C[C@@H](C)[C@H](C)[SiH2]N  0.0
CC(=N)[C@@H](C)[C@H](C)[SiH3]  16.7 ± 0.6
C=C(N)[C@@H](C)[C@H](C)[SiH3]  21.6 ± 0.6
C=C([NH3+])[C-](C)C(C)[SiH3]  84.8 ± 0.6

C=CC(C)(S)C=O  0.0
C=C/C(=C/O)SC  0.9 ± 0.5
C=C/C(S)=C/OC  14.5 ± 0.5
COC1CC=C1S  24.9 ± 0.5
C/C=C([S-])/C=[O+]/C  40.2 ± 2.1

CC1=NOC(C)(C)O1  0.0
C=C(C)O/C(C)=N\O  24.2 ± 0.6
C=C(C)OC(=C)NO  40.8 ± 0.6
CC1(C)OC1(C)N=O  43.0 ± 0.6

C=C1/C(=C\C=O)CNC1Cl  0.0
C#CC1=C(CO)C(Cl)NC1  20.8 ± 0.7
C=C1C(=C=CO)CNC1Cl  21.9 ± 0.7
C=CC(=C=CO)C/N=C/Cl  38.1 ± 0.7

CNC(=O)[C@H]1O[C@]1(C)OC  0.0
C=C(NO)[C@H]1O[C@]1(C)OC  57.6 ± 0.7
CO[C@@]1(C)O[C@@H]1[C@]1(C)NO1  60.4 ± 0.7
COC1(C)O/C1=C(\C)NO  63.9 ± 0.7
C=C(ON)[C@H]1O[C@]1(C)OC  64.6 ± 0.7